Ring closure (ring of 6), calculated barrier (gas phase, electronic energies; closed-shell steps only; ±0.7 kcal/mol)

(barrier; kcal/mol)
C=C/C=C\[N+](=O)OCO>>OCO[N+]1=CC=CCO1  19.1
CC(C)(C#CF)OCN>>CC1(C)[C-]=C(F)[NH2+]CO1  20.9
C#C/C(O)=N\C(C)=C/OC>>COC1C=C=C(O)N=C1C  32.3
C/C([O-])=C/C(=O)Cc1cccs1>>CC(=O)[C@@H]1C(=O)CC2=C[CH-][C@@H]1S2  67.9